Computed barriers and reaction energies (gas phase, no zero-point energy; relative to the pair in contact; products in contact; closed-shell steps only; ±1.1 kcal/mol)

reactant: C=[N+]([O-])[O-:3].CSC(=O)[CH2:1][c:2]1ccc(Cl)cc1
product: C=[N+]([O-])[O:3][c:2]1ccc(Cl)cc1.CSC([O-])=[CH2:1]
bonds: broken C1-C2; formed C2-O3
barrier: 55.7 kcal/mol
reaction energy: 29.3 kcal/mol

reactant: C=[N+:2]([O-])[O-:3].C[S:1]C(=O)Cc1ccc(Cl)cc1
product: C=[N:2][O-].C[S:1](C(=O)Cc1ccc(Cl)cc1)=[O:3]
bonds: broken N2-O3; formed S1-O3
barrier: 57.0 kcal/mol
reaction energy: 13.4 kcal/mol

reactant: C=[N+]([O-])[O-:3].O=C(Cc1ccc(Cl)cc1)[S:1][CH3:2]
product: C=[N+]([O-])[O:3][CH3:2].O=C(Cc1ccc(Cl)cc1)[S-:1]
bonds: broken S1-C2; formed C2-O3
barrier: 61.8 kcal/mol
reaction energy: 3.3 kcal/mol